Computed reactions, easiest found (gas phase, no zero-point energy; closed-shell steps only; ±2 kJ/mol)

CC1OC/C(=N\N)O1

| product | reaction energy (kJ/mol) | barrier (kJ/mol) | kind |
|---|---|---|---|
| C=COC/C(O)=N\N | +51 | 263 |  |
| C=COCC(=O)NN | -5 | 263 |  |
| C=CO/C(CO)=N/N | +69 | 305 |  |